Calculated reaction path (electronic energies, gas phase; machine-learned potential, ±3 kJ/mol)

Fc1ccc(C/C=C/c2cccs2)cc1 → Fc1ccc(/C=C/Cc2cccs2)cc1 ([1,3] hydrogen shift)

Reactant (Å):
C -0.5 0.9 -1.6
C -0.8 -0.1 -0.7
C -1.6 0.0 0.5
C 0.4 0.8 -2.8
C 0.9 -0.3 -3.3
C 1.7 -0.0 -4.5
C 1.7 1.3 -4.8
S 0.8 2.2 -3.6
C -0.9 -0.2 1.8
C -1.6 -1.0 2.8
C -0.9 -1.2 4.0
C 0.4 -0.7 4.2
F 1.0 -0.9 5.4
C 1.0 0.0 3.2
C 0.4 0.2 2.0
H -0.9 1.8 -1.4
H -0.3 -1.1 -0.9
H -2.1 1.0 0.5
H -2.5 -0.7 0.4
H 0.8 -1.3 -3.0
H 2.3 -0.7 -5.1
H 2.3 1.8 -5.5
H -2.6 -1.3 2.6
H -1.4 -1.7 4.8
H 2.0 0.4 3.4
H 0.9 0.8 1.2

Transition state (Å), 315 kJ/mol above it:
C -0.3 0.9 -1.5
C 0.1 -0.0 -0.5
C -0.9 -0.2 0.5
C 0.1 0.8 -2.9
C 0.4 -0.3 -3.6
C 0.9 -0.1 -4.9
C 0.9 1.3 -5.2
S 0.3 2.2 -3.9
C -0.5 -0.3 1.9
C -1.4 -1.0 2.8
C -1.0 -1.1 4.1
C 0.2 -0.7 4.5
F 0.6 -0.8 5.8
C 1.1 -0.0 3.7
C 0.7 0.2 2.3
H -0.4 1.9 -1.1
H 1.1 -0.5 -0.5
H -1.5 0.8 -0.5
H -1.8 -0.7 0.1
H 0.3 -1.3 -3.1
H 1.2 -0.8 -5.6
H 1.2 1.7 -6.1
H -2.4 -1.3 2.5
H -1.7 -1.6 4.8
H 2.0 0.3 4.0
H 1.3 0.7 1.6

Product (Å), at 1 kJ/mol:
C -1.0 1.5 -1.5
C -0.3 1.0 -0.3
C -0.9 0.2 0.6
C -0.3 1.1 -2.7
C 0.1 -0.1 -3.1
C 0.8 -0.1 -4.4
C 0.9 1.2 -4.9
S 0.2 2.3 -3.9
C -0.3 -0.4 1.8
C -1.1 -1.2 2.6
C -0.7 -1.8 3.8
C 0.7 -1.5 4.2
F 1.1 -2.0 5.3
C 1.5 -0.7 3.4
C 1.0 -0.2 2.2
H -1.1 2.6 -1.4
H 0.7 1.3 -0.1
H -2.0 1.2 -1.5
H -2.0 -0.1 0.4
H -0.0 -1.0 -2.5
H 1.2 -1.0 -4.9
H 1.4 1.5 -5.8
H -2.2 -1.4 2.4
H -1.3 -2.4 4.5
H 2.5 -0.5 3.7
H 1.6 0.4 1.6

Changing bonds at start, saddle and product (Å; atoms numbered as listed): C3–H18 1.09, 1.54, 2.61; C1–H18 2.59, 1.52, 1.09


CC(=O)B(O)O.O=[N+]=O → CC(=O)B(O)[OH+][O-].N#[O+] (substitution at oxygen)

Reactant (Å):
C -0.4 0.4 0.5
C -0.5 0.7 1.9
O -1.1 0.9 -0.3
B 0.8 -0.6 -0.0
O 0.9 -0.8 -1.4
O 1.5 -1.1 1.0
H 0.4 1.1 2.3
H -0.7 -0.2 2.4
H -1.3 1.4 2.1
H 1.5 -1.4 -1.7
H 2.2 -1.8 0.8
O -1.8 -0.2 -2.4
N -1.1 0.6 -2.2
O -0.4 1.5 -2.6

Transition state (Å), 284 kJ/mol above it:
C -0.6 0.0 0.7
C -0.7 0.6 2.0
O -1.5 -0.5 0.1
B 0.9 -0.0 -0.0
O 0.9 -0.4 -1.4
O 2.0 0.1 0.6
H -0.1 0.0 2.7
H -1.7 0.5 2.4
H -0.4 1.6 2.0
H 1.6 -0.2 -2.0
H 2.9 0.1 0.2
O -1.7 -1.6 -2.5
N -1.5 -0.5 -2.8
O -0.3 0.2 -2.3

Product (Å), at 261 kJ/mol:
C -0.6 -0.0 0.7
C -0.8 0.7 2.0
O -1.5 -0.6 0.1
B 0.8 -0.1 -0.0
O 0.8 -0.4 -1.5
O 2.0 -0.1 0.6
H -0.1 0.2 2.7
H -1.8 0.6 2.3
H -0.5 1.7 1.9
H 1.6 -0.4 -2.0
H 2.9 -0.2 0.2
O -1.4 -1.5 -2.5
N -1.5 -0.4 -2.8
O -0.1 0.5 -2.2

Bond lengths, start to saddle to product (Å; atoms in order): N13–O14 1.15, 1.48, 1.80; O5–O14 2.92, 1.59, 1.46


CNC1=N[S+](Cl)[BH2-]C1 → CNC1=N[SH+][BH-](Cl)C1

Reactant (Å):
B -1.6 -1.3 -1.0
C -1.3 -0.4 0.3
C 0.1 0.1 0.1
N 0.6 0.2 -1.1
S -0.5 -0.3 -2.2
Cl -1.6 1.4 -2.6
N 0.9 0.3 1.2
C 2.2 0.8 1.1
H -2.7 -1.3 -1.4
H -1.1 -2.4 -1.0
H -1.9 0.5 0.4
H -1.4 -1.0 1.3
H 0.5 0.2 2.1
H 2.3 1.7 0.5
H 2.8 0.1 0.5
H 2.7 0.9 2.0

Transition state (Å), 119 kJ/mol above it:
B -1.8 -1.1 -1.0
C -1.3 -0.5 0.4
C 0.1 -0.1 0.2
N 0.6 -0.1 -1.0
S -0.5 -0.6 -2.2
Cl -1.2 1.6 -2.5
N 0.8 0.3 1.2
C 2.1 0.9 1.1
H -2.7 -1.7 -1.3
H -0.3 -2.0 -1.7
H -2.0 0.4 0.5
H -1.5 -1.2 1.2
H 0.3 0.5 2.1
H 2.1 1.8 0.5
H 2.8 0.2 0.5
H 2.5 1.1 2.1

Product (Å), at -114 kJ/mol:
B -1.9 -0.5 -1.2
C -1.3 -0.5 0.3
C 0.2 -0.1 0.2
N 0.8 -0.3 -1.0
S -0.2 -1.0 -2.1
Cl -2.4 1.2 -1.8
N 0.8 0.5 1.2
C 2.2 1.0 1.0
H -2.7 -1.3 -1.4
H -0.2 -2.3 -1.8
H -1.8 0.2 1.0
H -1.3 -1.4 0.8
H 0.3 0.8 2.0
H 2.3 1.7 0.2
H 2.8 0.1 0.8
H 2.5 1.4 2.0

Changing bonds at start, saddle and product (Å; atoms numbered as listed): B1–H10 1.21, 1.84, 2.55; S5–Cl6 2.07, 2.40, 3.04; B1–Cl6 3.14, 3.17, 1.84; S5–H10 2.46, 1.48, 1.35